Isomers by computed energy, eV (gas phase, no zero-point energy; best shapes found; ±0.03 eV)

| isomer | energy |
|---|---|
| N[C@@]1(Cl)CC(=S)C[C@@H]1O | 0.00 |
| N[C@@]1(Cl)CC(S)=C[C@@H]1O | 0.16 |
| O[C@H]1C[C@@]2(S)C[C@]1(Cl)N2 | 0.97 |